Lowest calculated barriers found (electronic energies, gas phase; products apart, ions in contact)

reaction, barrier, reaction energy (kJ/mol)
CC(=[OH+])C(C)(C)C>>C[C+](C)C(C)(C)O  87 ± 1  82 ± 1
CC(=[OH+])C(C)(C)C>>C[C+](C)CC(C)O  181 ± 1  74 ± 1
CC(=[OH+])C(C)(C)C>>CC(C)(C)CC=[OH+]  234 ± 1  61 ± 1
CC(=[OH+])C(C)(C)C>>C.CC(C)(C)C#[O+]  288 ± 1  57 ± 1
N#C[C@@]1(Cl)CN2C(=C=N1)[C@@H]2N>>N#CC1(Cl)C[N-]C(C=[NH2+])=C=N1  3 ± 3  -124 ± 9
N#C[C@@]1(Cl)CN2C(=C=N1)[C@@H]2N>>C=C(Cl)C#N.N#CC1=NC1N  57 ± 3  -126 ± 3
N#C[C@@]1(Cl)CN2C(=C=N1)[C@@H]2N>>C=NC(N)C#C/N=C(/Cl)C#N  78 ± 3  -122 ± 3
OCC1C=[NH+]C([SiH3])=C1>>OCC1C=CC([SiH3])=[NH+]1  90 ± 2  -33 ± 2
OCC1C=[NH+]C([SiH3])=C1>>[OH2+]CC1C=NC([SiH3])=C1  220 ± 2  163 ± 2
OCC1C=[NH+]C([SiH3])=C1>>[SiH3]C1=[NH+][C@@H]2OC[C@@H]2C1  223 ± 2  36 ± 2